Calculated reactions (gas phase, electronic energies; from a machine-learned potential, ±3 kJ/mol)

Reactions of CC/C(C(N)=O)=C1\CC1C
  C=C1C(CC)=C(N)OC1C   barrier 161 kJ/mol
  CC/C(C1=C(C)C1)=C(\N)O   barrier 213 kJ/mol
  CC/C(C1=C(C)C1)=C(/[NH3+])[O-]   barrier 262 kJ/mol
  CC/C(=C(\N)O)[C@@]12C[C@@H]1C2   barrier 295 kJ/mol
  C=CC/C=C(/CC)C(N)=O   barrier 302 kJ/mol
  CC/C=C1\CC1C.N=C=O   barrier 321 kJ/mol
  CC/C(C1=CC1C)=C(/N)O   barrier 405 kJ/mol